Retro-[2+2] cycloaddition, calculated (gas phase, electronic energies; products apart; closed-shell steps only)

reaction energy, barrier in kJ/mol
C[C@]1([Si@](C)(N)CF)CNO1>>C=N.CC(=O)[Si](C)(N)CF  -122 ± 3  151 ± 9
NC1(N)COC1(F)Br>>C=C(N)N.O=C(F)Br  -19 ± 2  236 ± 2
CC12CCN1N=C2CBr>>CC1=NCC1.N#CCBr  -68 ± 3  158 ± 9
CC1N=C(F)S1>>CC=S.N#CF  134 ± 2  281 ± 2
CC1NN=C1S>>CC=N.N#CS  -74 ± 2  168 ± 9
COC#C[C@H]1N[C@H]2CCN12>>C1=NCC1.COC#CC=N  9 ± 3  206 ± 3